Isomers, calculated energies in kcal/mol (gas phase, no zero-point energy; best shapes found)

| isomer | energy |
|---|---|
| C/C(O)=N\C(C)C | 0.0 |
| C=CCNC(C)O | 20.9 ± 0.5 |
| C[C@@H]1CN1[C@@H](C)O | 26.9 ± 0.5 |

---

| isomer | energy |
|---|---|
| N=C([O-])Cc1ccco1 | 0.0 |
| N/C([O-])=C/c1ccco1 | 0.7 ± 0.6 |
| NC(=O)Cc1[c-]cco1 | 21.5 ± 0.6 |
| O=C1C[C-]2OC=CC2N1 | 40.1 ± 0.7 |
| O=C1CC2=C[CH-]C(N1)O2 | 44.8 ± 0.6 |

---

| isomer | energy |
|---|---|
| S=C1CNCCSN1CCl | 0.0 |
| S=CCNCC(=S)NCCl | 8.6 ± 0.7 |
| SC1=CNCCSN1CCl | 11.9 ± 0.7 |
| C=NCCSN(C=S)CCl | 15.4 ± 0.7 |
| S=CCNC/C(S)=N/CCl | 16.9 ± 0.7 |
| S=CC[NH2+]C/C([S-])=N/CCl | 21.7 ± 0.7 |
| C=C(S)N(CCl)SCC=N | 22.4 ± 0.7 |
| SC12CN1CCSN2CCl | 29.2 ± 0.7 |

---

| isomer | energy |
|---|---|
| C#C/C(C)=C\CNC=O | 0.0 |
| C#CC(=C)CCNC=O | 2.0 ± 0.6 |
| C#CC1(C)CCN=CO1 | 4.7 ± 0.6 |
| CC1=C=CN(C=O)CC1 | 9.0 ± 0.7 |

---

| isomer | energy |
|---|---|
| C=C(C)/C(C#CCl)=C(/O)C=N | 0.0 |
| C=C(C)/C(C#CCl)=C(/[O-])C=[NH2+] | 14.5 ± 0.8 |
| C=C(C)/C(C#CCl)=C1/OC1N | 23.5 ± 0.8 |

---

| isomer | energy |
|---|---|
| O=CC1CN[SiH2]1 | 0.0 |
| N=C/C([SiH3])=C\O | 8.8 ± 0.4 |
| NCC([SiH3])=C=O | 13.3 ± 0.4 |
| N=CC([SiH3])C=O | 15.0 ± 0.4 |
| [SiH3]C1=COCN1 | 22.2 ± 0.4 |
| O=CC1([SiH3])CN1 | 30.4 ± 0.4 |
| [O-]/C=C1\C[NH+]1[SiH3] | 57.4 ± 0.4 |

---

| isomer | energy |
|---|---|
| CCC(O)=C=CCOC(C)=O | 0.0 |
| C#C[C@@](O)(CC)O[C@H](C)C=O | 22.9 ± 0.4 |
| C#C[C@@](O)(CC)O[C@@H](C)C=O | 24.5 ± 0.4 |
| C#C[C@@](O)(CC)O[C@]1(C)CO1 | 38.5 ± 0.4 |

---

| isomer | energy |
|---|---|
| CC(=O)C1(N)CC1 | 0.0 |
| NC1(CC=O)CC1 | 8.6 ± 0.5 |
| C=C[C@@H](N)[C@H]1CO1 | 26.8 ± 0.5 |
| NC1(C2CO2)CC1 | 30.2 ± 0.5 |
| NC1COC12CC2 | 31.1 ± 0.5 |
| [O-]C1C[NH2+]C12CC2 | 72.1 ± 0.5 |

---

| isomer | energy |
|---|---|
| C=C1CNNSC1 | 0.0 |
| C=C(C)CSN=N | 4.2 ± 0.5 |
| C=C(C=S)CNN | 5.4 ± 0.5 |
| C=C(CS)CN=N | 5.5 ± 0.5 |
| C=C(C)CNN=S | 5.6 ± 0.5 |
| C=C(C)C/N=[NH+]\[S-] | 6.4 ± 0.5 |
| C=CCSNN=C | 11.8 ± 0.5 |

---

| isomer | energy |
|---|---|
| C/C=C1\CCC(C)O1 | 0.0 |
| C=CCCC(=O)CC | 2.0 ± 0.3 |
| C=CCC/C(O)=C\C | 14.1 ± 0.3 |
| CC#CCCC(C)O | 24.1 ± 0.3 |
| CC[C@@]12C[C@@H]1[C@@H](C)O2 | 32.1 ± 0.3 |